Computed reactions and barriers (gas phase, electronic energies; products apart; closed-shell steps only; machine-learned potential)

CC(C)(C)C/C(=[N:1]\C)[OH:2] → CC(C)(C)CC([NH:1]C)=[O:2] ([1,3] hydrogen shift): broken O2–H3; formed N1–H3; ΔE -56 ± 3 kJ/mol; barrier 132 ± 3 kJ/mol

C/[N:2]=C(/O)[CH2:1][C:3](C)(C)[CH3:4] → C[C:3](C)=[CH2:4].C[NH:2]C(O)=[CH2:1] (fragmentation): broken C1–C3, C4–H5; formed N2–H5; ΔE 140 ± 3 kJ/mol; barrier 277 ± 3 kJ/mol

CC(C)(C)[CH2:1]/C(O)=N\[CH3:2] → CC(C)(C)/[CH:1]=C(/O)N=[CH2:2].[H:3][H:4] (loss of hydrogen): broken C1–H3, C2–H4; formed H3–H4; ΔE 194 ± 3 kJ/mol; barrier 330 ± 3 kJ/mol

C/N=[C:2](\[CH2:1]C(C)(C)C)[OH:3] → CC(C)(C)[CH3:1].CN=[C:2]=[O:3] (fragmentation): broken C1–C2, O3–H4; formed C1–H4; ΔE 16 ± 3 kJ/mol; barrier 355 ± 3 kJ/mol

* * *

C/C(=N/[CH3:1])[CH:2]1CC[CH2:3]1 → C/C(N=[CH2:1])=[CH:2]\CC[CH3:3] (rearrangement): broken C1–H4, C2–C3; formed C3–H4; ΔE -21 ± 2 kJ/mol; barrier 260 ± 2 kJ/mol

C/[N:2]=C(\C1CCC1)[CH3:1] → C[NH:2]C(C1CCC1)=[CH2:1] ([1,3] hydrogen shift): broken C1–H3; formed N2–H3; ΔE 5 ± 2 kJ/mol; barrier 264 ± 2 kJ/mol

C/[N:3]=[C:2](\C1CCC1)[CH3:1] → C[N:3]1[CH2:1][CH:2]1C1CCC1 (rearrangement): broken C1–H4; formed C1–N3, C2–H4; ΔE 70 ± 2 kJ/mol; barrier 337 ± 9 kJ/mol

C/N=C(/C)[CH:1]1C[CH2:2][CH2:3]1 → C/N=C(/C)[C:1](C[CH3:2])=[CH2:3] (rearrangement): broken C1–H4, C2–C3; formed C2–H4; ΔE -27 ± 2 kJ/mol; barrier 344 ± 9 kJ/mol

* * *

O=CC/C(=N/[CH3:1])[C:2](F)(F)[F:3] → O=CCC(N=[CH2:1])=[C:2](F)F.[FH:3] (loss of hydrogen fluoride): broken C1–H4, C2–F3; formed F3–H4; ΔE 115 ± 3 kJ/mol; barrier 325 ± 3 kJ/mol

* * *

CCC/[C:1](=N/C)[N+:2](=O)[O-:3] → CCC/[C:1](=N/C)[O:3][N:2]=O ([1,2] shift of a group): broken C1–N2; formed C1–O3; ΔE -20 ± 3 kJ/mol; barrier 143 ± 3 kJ/mol

CC[CH2:1]/[C:2](=N/C)[N+:3](=O)[O-:4] → CC[CH:1]=[C:2]=NC.O=[N:3][OH:4] (fragmentation): broken C1–H5, C2–N3; formed O4–H5; ΔE 102 ± 3 kJ/mol; barrier 155 ± 3 kJ/mol

CCC/C(=N/[CH3:1])[N+](=[O:2])[O-:3] → CCCC1=N[CH2:1][O:3]N1[OH:2] (rearrangement): broken C1–H4; formed C1–O3, O2–H4; ΔE -11 ± 3 kJ/mol; barrier 209 ± 3 kJ/mol

C/N=C(/CC[CH3:1])[N+](=[O:2])[O-:3] → C/N=C1/CC[CH2:1][O:2]N1[OH:3] (rearrangement): broken C1–H4; formed C1–O2, O3–H4; ΔE 34 ± 3 kJ/mol; barrier 267 ± 9 kJ/mol

CCC/[C:1](=[N:2]/[CH3:3])[N+:4](=O)[O-:5] → CCC[C:1]#[N:2].O=[N:4][O:5][CH3:3] (fragmentation): broken C1–N4, N2–C3; formed C3–O5; ΔE 3 ± 3 kJ/mol; barrier 318 ± 3 kJ/mol

* * *

C/N=C(\C(F)(F)F)[CH2:1]S(C)=[O:2] → C[N-]/C(C(F)(F)F)=[CH:1]\[S+](C)[OH:2] ([1,3] hydrogen shift): broken C1–H3; formed O2–H3; ΔE 75 ± 3 kJ/mol; barrier 211 ± 3 kJ/mol

C/N=C(/CS([CH3:1])=[O:2])C(F)(F)F → C/N=C(/C[S+]([CH2-:1])[OH:2])C(F)(F)F ([1,3] hydrogen shift): broken C1–H3; formed O2–H3; ΔE 117 ± 3 kJ/mol; barrier 215 ± 3 kJ/mol

CS(=O)[CH2:1]/C(C(F)(F)F)=[N:2]/C → CS(=O)/[CH:1]=C(/C(F)(F)F)[NH:2]C ([1,3] hydrogen shift): broken C1–H3; formed N2–H3; ΔE -13 ± 3 kJ/mol; barrier 240 ± 3 kJ/mol

C/[N:2]=[C:1](/CS([CH3:3])=[O:4])C(F)(F)F → C[NH:2][C:1]1(C(F)(F)F)C[S+]([CH2-:3])[O:4]1 (rearrangement): broken C3–H5; formed C1–O4, N2–H5; ΔE 84 ± 3 kJ/mol; barrier 242 ± 3 kJ/mol

CS(=O)C/C(=N/[CH3:1])[C:2](F)(F)[F:3] → CS(=O)CC(N=[CH2:1])=[C:2](F)F.[FH:3] (loss of hydrogen fluoride): broken C1–H4, C2–F3; formed F3–H4; ΔE 105 ± 3 kJ/mol; barrier 314 ± 3 kJ/mol

* * *

C/N=C(\CS(C)(=O)=O)S([CH3:1])=[O:2] → C/N=C(\CS(C)(=O)=O)[S+]([CH2-:1])[OH:2] ([1,3] hydrogen shift): broken C1–H3; formed O2–H3; ΔE 128 ± 3 kJ/mol; barrier 228 ± 3 kJ/mol

C/N=C(/S(C)=O)[CH2:1]S(C)(=O)=[O:2] → C/N=C(/S(C)=O)[CH:1]=S(C)(=O)[OH:2] ([1,3] hydrogen shift): broken C1–H3; formed O2–H3; ΔE 161 ± 3 kJ/mol; barrier 256 ± 3 kJ/mol

CS(=O)/C(=N/[CH3:2])[CH2:1][S:3](C)(=O)=O → CS(=O)C(N=[CH2:2])=[CH2:1].C[SH:3](=O)=O (fragmentation): broken C1–S3, C2–H4; formed S3–H4; ΔE 146 ± 3 kJ/mol; barrier 283 ± 9 kJ/mol

CS(=O)/C(=N/[CH3:2])[CH2:1][S:3](C)(=O)=[O:4] → CS(=O)C(N=[CH2:2])=[CH2:1].C[S:3](=O)[OH:4] (fragmentation): broken C1–S3, C2–H5; formed O4–H5; ΔE 129 ± 3 kJ/mol; barrier 284 ± 3 kJ/mol

CS(/C(CS(C)(=O)=O)=N/[CH3:1])=[O:2] → C[S+](/C(CS(C)(=O)=O)=N/[CH2-:1])[OH:2] ([1,5] hydrogen shift): broken C1–H3; formed O2–H3; ΔE 104 ± 3 kJ/mol; barrier 296 ± 3 kJ/mol

* * *

C/[N:1]=C(\CCO)[OH:2] → C[NH:1]C(CCO)=[O:2] ([1,3] hydrogen shift): broken O2–H3; formed N1–H3; ΔE -68 ± 2 kJ/mol; barrier 135 ± 2 kJ/mol

C/N=C(/O)[CH2:1][CH2:2][OH:3] → C/N=C(/O)[CH3:1].[CH2:2]=[O:3] (loss of formaldehyde): broken C1–C2, O3–H4; formed C1–H4; ΔE 76 ± 2 kJ/mol; barrier 391 ± 2 kJ/mol

* * *

C/[N:1]=C(\Cc1ccc(N)cc1)[OH:2] → C[NH:1]C(Cc1ccc(N)cc1)=[O:2] ([1,3] hydrogen shift): broken O2–H3; formed N1–H3; ΔE -63 ± 4 kJ/mol; barrier 133 ± 4 kJ/mol

Nc1cc[c:3](C/[C:1](O)=N\[CH3:2])[cH:4]c1 → NC1=C[CH2:4][C@:3]2(C=C1)C[C@:1]2(O)N=[CH2:2] (rearrangement): broken C2–H5; formed C1–C3, C4–H5; ΔE 216 ± 4 kJ/mol; barrier 269 ± 4 kJ/mol

C/N=C(/O)Cc1ccc([NH2:2])[cH:1]c1 → C/N=C(/O)CC1=C[CH2:1]C(=[NH:2])C=C1 (hydrogen shift): broken N2–H3; formed C1–H3; ΔE 112 ± 4 kJ/mol; barrier 338 ± 4 kJ/mol

* * *

C/N=[C:1](/C)[N+:2](=O)[O-:3] → C/N=[C:1](/C)[O:3][N:2]=O ([1,2] shift of a group): broken C1–N2; formed C1–O3; ΔE -24 ± 2 kJ/mol; barrier 146 ± 2 kJ/mol

C/C(=N/[CH3:1])[N+](=O)[O-:2] → C/C(N=[CH2:1])=[N+](\[O-])[OH:2] ([1,5] hydrogen shift): broken C1–H3; formed O2–H3; ΔE 35 ± 2 kJ/mol; barrier 183 ± 2 kJ/mol

* * *

C/C(=[N:1]\C)[CH:2]1[CH2:3][CH2:4]1 → C/C([NH:1]C)=[CH:2]/[CH:3]=[CH2:4] (rearrangement): broken C2–C4, C3–H5; formed N1–H5; ΔE -22 ± 2 kJ/mol; barrier 249 ± 9 kJ/mol

C/N=C(\C)[CH:1]1[CH2:2][CH2:3]1 → C/N=C(\C)[CH2:1][CH:3]=[CH2:2] (rearrangement): broken C1–C2, C3–H4; formed C1–H4; ΔE -19 ± 2 kJ/mol; barrier 260 ± 9 kJ/mol

C/N=C(\C)[CH:1]1[CH2:2][CH2:3]1 → C/N=C(C)/[CH:1]=[CH:2]/[CH3:3] (rearrangement): broken C1–C3, C2–H4; formed C3–H4; ΔE -38 ± 2 kJ/mol; barrier 261 ± 9 kJ/mol

C/C(=[N:1]\C)[CH:2]1CC1 → CC([NH:1]C)=[C:2]1CC1 ([1,3] hydrogen shift): broken C2–H3; formed N1–H3; ΔE 57 ± 2 kJ/mol; barrier 279 ± 2 kJ/mol

C/N=C(\[CH3:1])[CH:2]1C[CH2:3]1 → C/N=C1\[CH2:1][CH:2]1C[CH3:3] (rearrangement): broken C1–H4, C2–C3; formed C1–C2, C3–H4; ΔE 58 ± 2 kJ/mol; barrier 379 ± 2 kJ/mol

* * *

C/N=C(\C[CH2:1]C#[N:2])[C:3](OC)=[O:4] → C/N=C1\C[CH:1]=C=[N:2][C:3]1(OC)[OH:4] (rearrangement): broken C1–H5; formed N2–C3, O4–H5; ΔE 244 ± 3 kJ/mol; barrier 303 ± 3 kJ/mol

* * *

C/N=C(\CC[OH:1])[C:2](N)=[O:3] → C/N=C1\CC[O:1][C:2]1(N)[OH:3] (rearrangement): broken O1–H4; formed O1–C2, O3–H4; ΔE 46 ± 3 kJ/mol; barrier 184 ± 3 kJ/mol

C/[N:2]=C(/C(N)=O)[CH2:1][CH2:3][OH:4] → C[NH:2]C(C(N)=O)=[CH2:1].[CH2:3]=[O:4] (loss of formaldehyde): broken C1–C3, O4–H5; formed N2–H5; ΔE 97 ± 3 kJ/mol; barrier 194 ± 3 kJ/mol

C/N=C(\CCO)C([NH2:1])=[O:2] → C/N=C(\CCO)C(=[NH:1])[OH:2] ([1,3] hydrogen shift): broken N1–H3; formed O2–H3; ΔE 68 ± 3 kJ/mol; barrier 215 ± 3 kJ/mol

C/N=C(/C(N)=O)[CH2:1][CH2:2][OH:3] → C/N=C(/C(N)=O)[CH:1]=[CH2:2].[OH2:3] (loss of water): broken C1–H4, C2–O3; formed O3–H4; ΔE 62 ± 3 kJ/mol; barrier 292 ± 3 kJ/mol